Computed activation energies (gas phase, no zero-point energy; closed-shell steps only; from a machine-learned potential)

From CSCSC

| product | barrier (kJ/mol) | kind |
|---|---|---|
| [CH2-][S+](C)SC | 264 ± 8 | [1,2] shift of a group |
| C=S.CSC | 288 ± 9 |  |
| C[S+](C)C[S-] | 312 ± 2 | [1,3] shift of a group |
| C.[CH2-][S+]1CS1 | 348 ± 8 | loss of methane |
| CCSSC | 362 ± 2 |  |
| CCSCS | 438 ± 8 |  |